Addition: 6 computed examples (gas phase, electronic energies; relative to separate molecules; closed-shell steps only; machine-learned potential)

(reaction energy, barrier; kcal/mol)
C#CC(C)(C)C.CC1=NC1(C)C | C=C(CC1(C)N=C1C)C(C)(C)C | -33.9 ± 0.8 | 77.3 ± 2.2
C#CC(=O)CF.C/C(=C/N)CN | C#C/C(=C/F)O[C@@H](N)[C@@H](C)CN | -8.0 ± 0.8 | 27.6 ± 0.8
C=C=C1OC1F.NCP | C=C[C@@]1(PCN)O[C@@H]1F | -50.9 ± 0.6 | 29.5 ± 0.7
NC1=C(S)C1.S=CCC1=CC1 | N=C1CC1(S)SCCC1=CC1 | -35.7 ± 0.8 | 15.9 ± 0.8
Cn1cc(Br)sc1=N.S=C(Br)C1CP1 | CN1CC(Br)(S/C(Br)=C2\CP2)SC1=N | -0.5 ± 1.0 | 44.3 ± 1.0
C#CC(=N)SBr.F[C@@H]1C[C@H]1CCl | NC(=C=C[C@@]1(F)C[C@H]1CCl)SBr | -25.1 ± 0.8 | 56.8 ± 0.9